Calculated reactions, lowest barriers found (electronic energies, gas phase; products apart; closed-shell steps only)

{"reactant": "C=N[C@@H](C)[C@H](N)OCC", "reactions_kcal_mol": [{"product": "C/C=N/C.CCOC=N", "barrier": 47.8, "reaction_energy": 6.8, "error": 0.6}, {"product": "C/C=N\\C.CCOC=N", "barrier": 52.6, "reaction_energy": 10.4, "error": 0.7}, {"product": "C=NC(C)C=N.CCO", "barrier": 54.5, "reaction_energy": 15.9, "error": 0.6, "type": "loss of ethanol"}, {"product": "C[C@@H]1CN[C@@H](C)[C@H](N)O1", "barrier": 62.7, "reaction_energy": -22.0, "error": 2.1}, {"product": "C=NC(C)C=N.CC=O.[H][H]", "barrier": 70.6, "reaction_energy": 39.6, "error": 0.7}]}
{"reactant": "C=C/C(Cl)=C(\\N)C=O", "reactions_kcal_mol": [{"product": "C/C=C(/Cl)C(=N)C=O", "barrier": 34.5, "reaction_energy": 5.7, "error": 0.6, "type": "[1,5] hydrogen shift"}, {"product": "NC1(C=O)CC=C1Cl", "barrier": 53.8, "reaction_energy": 13.8, "error": 0.6, "type": "ring closure (ring of 4)"}, {"product": "C=CC1(Cl)N/C1=C\\O", "barrier": 58.9, "reaction_energy": 40.6, "error": 0.6}, {"product": "C/C=C(/Cl)C(N)=C=O", "barrier": 75.1, "reaction_energy": 13.3, "error": 0.6, "type": "[1,5] hydrogen shift"}]}
{"reactant": "COP(C)N/C=C/C(C)C", "reactions_kcal_mol": [{"product": "COP(C)/N=C/CC(C)C", "barrier": 68.2, "reaction_energy": 0.6, "error": 0.7, "type": "[1,3] hydrogen shift"}, {"product": "C.CO/P=N/C=C/C(C)C", "barrier": 78.5, "reaction_energy": 17.1, "error": 0.7, "type": "loss of methane"}]}
{"reactant": "CO[C@@H](C)O[C@H](O)OC", "reactions_kcal_mol": [{"product": "CO.COC(C)OC=O", "barrier": 39.9, "reaction_energy": 2.6, "error": 0.4, "type": "loss of methanol"}]}